Isomers by computed energy, kcal/mol (electronic energies, gas phase; best shapes found; from a machine-learned potential, ±0.7 kcal/mol)

CN(C)CC(N)=S  0.0
CN(C)CC(=N)S  13.1
CN(C)/C=C(\N)S  16.8
CN1CC(N)(S)C1  23.7
CN(C)/C=C(\[NH3+])[S-]  34.4

---

CP1CC(O)(CN)SCN1  0.0
CP(CC(=O)CN)NCS  4.4
C/P=N\CSC(C)(O)CN  20.3
CP(CC(=O)CN)[NH2+]C[S-]  26.0

---

CB/N=C(/O)C(S)CC=O  0.0
CBN1OCCC(S)C1=O  22.8
C=CC(S)C(=O)N(O)BC  30.5
CBN1OCCC(S)=C1O  32.5

---

Cc1ccc(CC(N)=S)cc1  0.0
CC1=CC=C2CC(=N)SC2C1  23.8
CC1=C[C@@H]2NC(=S)C[C@H]2C=C1  26.2
Cc1ccc(/C=C(\[NH3+])[S-])cc1  34.7
CC1=CCC2(C=C1)CC(=N)S2  36.5
NC(=S)CC1=C[C@@H]2C[C@@H]2C=C1  37.0